Calculated relative energies of isomers, kcal/mol (electronic energies, gas phase; best shapes found)

| isomer | energy |
|---|---|
| C=C(CC(F)C=O)c1cccs1 | 0.0 |
| C=C(CO/C=C/F)c1cccs1 | 22.2 ± 0.8 |
| C=C1CO[C@@H]2[C@H]3C=C[C@]1(S3)[C@H]2F | 95.8 ± 0.9 |

| isomer | energy |
|---|---|
| C=C(CCC=O)OC | 0.0 |
| COC1=CC(C)OC1 | 2.0 ± 0.3 |
| COC1=COC(C)C1 | 3.3 ± 0.3 |
| C=COCC(=C)OC | 18.9 ± 0.3 |
| C=C([CH-]/[O+]=C\C)OC | 58.7 ± 0.3 |